Calculated reactions (electronic energies, gas phase; products apart; closed-shell steps only; ±3 kJ/mol)

CC/C([S:1][C:2](=O)[CH3:3])=[C:4](/F)CO → CCC(=[S:1])[CH:4](F)CO.O=[C:2]=[CH2:3] (loss of ketene): broken S1–C2, C3–H5; formed C4–H5; Ea = 268 kJ/mol, energy change 124 kJ/mol

CC([S:3]/[C:2](=C(\F)CO)[CH2:1]C)=[O:4] → CC(=[S:3])[OH:4].C[CH:1]=[C:2]=C(F)CO (fragmentation): broken C1–H5, C2–S3; formed O4–H5; Ea = 269 kJ/mol, energy change 166 kJ/mol